Addition, calculated barrier (electronic energies, gas phase; relative to separate molecules; from a machine-learned potential)

barrier in kJ/mol
- C=P(C)(C)C.C=[N+]=[N-] → C=N[N-]C[P+](C)(C)C: 33 ± 2
- BrCCC1=CC1.C/C(N)=C(/N)O → CC(N)(C(N)=O)C1(CCBr)CC1: 49 ± 4
- FC1=CCN1.Oc1nc(O)c(F)o1 → O=C1N=C(O)O[C@]1(F)[C@@H]1CN[C@H]1F: 114 ± 4
- C=CO.CS(=O)C=[N+]=[N-] → CS(=O)C#[N+][N-]CCO: 140 ± 3
- C=C=C(C)CO.CN1CC1(C)P → C=C[C@](C)(CO)P[C@]1(C)CN1C: 174 ± 4
- CNC.[N-]=[N+]=CN → CNCN/N=C\N: 175 ± 2
- C/C(S)=C(\C)Cl.SC1CN1CCl → C[C@H](Cl)[C@@](C)(S)S[C@@H]1CN1CCl: 184 ± 9
- C=[N+]=[N-].c1ccoc1 → [N-]=[N+]=CC1C=CCO1: 199 ± 3
- C#CC=[N+]=[N-].CNC → C=C=C[N+](=[N-])N(C)C: 227 ± 2
- Nc1ccccc1.[N-]=[N+]=CC(F)(F)F → NC1=CC=CC([N-][N+]#CC(F)(F)F)C1: 229 ± 4